Computed activation energies (electronic energies, gas phase; relative to separate molecules; closed-shell steps only; from a machine-learned potential, ±0.04 eV)

# BN/C(C)=C\C.ClC1C=NCO1

| product | barrier (eV) | kind |
|---|---|---|
| BN[C@@](C)(C=C)[C@H]1NCO[C@@H]1Cl | 1.45 | addition |
| BN[C@@H](C)[C@@H](C)[C@H]1N=CO[C@H]1Cl | 1.63 | addition |
| BN[C@@](C)(C=C)N1CO[C@@H](Cl)C1 | 1.83 | addition |
| BN=C(C)[C@@H](C)N1CO[C@H](Cl)C1 | 2.25 | addition |
| BN(/C=N\COCCl)/C(C)=C\C | 4.20 |  |

* * *

# C/C=C/C(N)=O.COC(=O)OS

| product | barrier (eV) | kind |
|---|---|---|
| CC(/C=C(/N)O)COC(=O)OS | 2.53 | addition |

* * *

# C=CS[C@@H](S)O[C@H](N)CN

| product | barrier (eV) | kind |
|---|---|---|
| CC=S.NCC(N)OC=S | 1.35 |  |
| C[CH-][S+]1SC1OC(N)CN | 1.58 |  |
| C=CS.NCC(N)OC=S | 1.64 |  |
| C=CSC=S.NCC(N)O | 1.68 |  |
| C=CSC(S)O/C=C\N.N | 3.48 | loss of ammonia |